Computed reactions and barriers (gas phase, no zero-point energy; relative to separate molecules; machine-learned potential, ±0.4 kcal/mol)

C=C(OC)[CH:3]=[CH2:4].O[CH2:1]C=[CH2:2] → C=C(OC)[CH:3]([CH2:2]/C=[CH:1]/O)[CH3:4] (addition): broken C1-H5; formed C2-C3, H5-C4; energy change -27.7 kcal/mol; barrier 34.4 kcal/mol

C=C[C:4](OC)=[CH2:3].O[CH2:1]C=[CH2:2] → C=C[C:4](OC)([CH2:2]/C=[CH:1]/O)[CH3:3] (addition): broken C1-H5; formed C2-C4, H5-C3; energy change -21.0 kcal/mol; barrier 41.4 kcal/mol

C=[CH:4]C(OC)=[CH2:3].OC[CH:1]=[CH2:2] → C=[C:4]=C(OC)[CH2:3][CH2:2][CH2:1]CO (addition): broken C4-H5; formed C1-H5, C2-C3; energy change -8.2 kcal/mol; barrier 45.5 kcal/mol

C=C(OC)[CH:2]=[CH2:3].C=CC[OH:1] → C=CC[O:1][CH:2](C(=C)OC)[CH3:3] (addition): broken O1-H4; formed O1-C2, H4-C3; energy change -15.4 kcal/mol; barrier 54.1 kcal/mol

C=CC[OH:1].C=C[C:3](OC)=[CH2:2] → C=CC[O:1][CH2:2][CH:3](C=C)OC (addition): broken O1-H4; formed O1-C2, H4-C3; energy change -4.7 kcal/mol; barrier 65.2 kcal/mol

* * *

C(=[CH2:1])[CH:2]1C[O:3]1.CN(C)C=[CH2:4] → C[N+](C)=C[CH2:4][CH2:1]/C=[CH:2]/C[O-:3] (two become one): broken C2-O3; formed C1-C4; energy change 8.5 kcal/mol; barrier 34.0 kcal/mol

C(=[CH2:1])[CH:2]1CO1.CN(C)[CH:4]=[CH2:3] → CN(C)[CH:4]([CH2:1]/C=[C:2]1\CO1)[CH3:3] (addition): broken C2-H5; formed C1-C4, H5-C3; energy change -11.7 kcal/mol; barrier 45.1 kcal/mol